Lowest calculated barriers found (electronic energies, gas phase; reactants and products apart; machine-learned potential, ±3 kJ/mol)

Start: C=C(S)C(S)(CC)P(C)C
* CCC(S)(C(C)=S)P(C)C, barrier 227 kJ/mol; ΔE -15 kJ/mol
* C=C(S)/C(=C\C)P(C)C.S, barrier 238 kJ/mol; ΔE 69 kJ/mol
* C/C(S)=C(\S)P(C)C.C=C, barrier 249 kJ/mol; ΔE 86 kJ/mol
* C=C(S)C(=S)CC.CPC, barrier 258 kJ/mol; ΔE 85 kJ/mol
* C=C(S)C(=S)P(C)C.CC, barrier 320 kJ/mol; ΔE 57 kJ/mol
* C=CS.CCC(=S)P(C)C, barrier 340 kJ/mol; ΔE 79 kJ/mol

Start: NC1C/C1=C\Cl.OC/C(Br)=N\P
* N[C@@H]1C[C@H]1[C@H](Cl)P/N=C(\Br)CO, barrier 135 kJ/mol; ΔE -186 kJ/mol
* N[C@@H]1C[C@H]1[C@H](Cl)P/N=C(/Br)CO, barrier 300 kJ/mol; ΔE -167 kJ/mol

Start: NO[C@@]1(O)CN[C@@H]2ON21
* NOC1(O)CNC=[N+]1[O-], barrier 100 kJ/mol; ΔE -16 kJ/mol
* NOC1(O)CN=CN1O, barrier 263 kJ/mol; ΔE -39 kJ/mol
* NOC(=O)CNC1NO1, barrier 269 kJ/mol; ΔE -7 kJ/mol